Computed reactions and barriers (electronic energies, gas phase; relative to separate molecules; from a machine-learned potential, ±0.04 eV)

reactant: Fc1co[c:2](=[O:1])o1.N#COC1O[PH:3]1
product: N#CO[C@H]1O[P:3]1[O:1][C@@H:2]1OC=C(F)O1
bonds: broken P3-H4; formed O1-P3, C2-H4
barrier: 1.85 eV
reaction energy: -0.62 eV